Isomers by computed energy, kcal/mol (gas phase, electronic energies; best shapes found; machine-learned potential)

| isomer | energy |
|---|---|
| C=C(N)C(C)=O | 0.0 |
| C/C(N)=C\C=O | 1.8 ± 0.4 |
| CC(=N)C1CO1 | 27.4 ± 0.4 |
| C=C(N)C1CO1 | 29.6 ± 0.4 |

| isomer | energy |
|---|---|
| CC#C/C=C(\CCl)C(C)=O | 0.0 |
| C=C(C=C=C(C)Cl)C(C)=O | 5.1 ± 0.7 |
| CC=C=C/C(=C/Cl)C(C)=O | 7.0 ± 0.7 |
| CC#C[C@@H]1CC(=O)[C@H]1CCl | 8.8 ± 0.7 |
| CC#C[C@@H]1[C@@H](Cl)[C@H]1C(C)=O | 12.4 ± 0.7 |
| CC#CCC1(CCl)CC1=O | 29.4 ± 0.7 |

| isomer | energy |
|---|---|
| C=C(C=O)C(C)=O | 0.0 |
| C=C(C=O)CC=O | 4.4 ± 0.3 |
| C=C(C=O)C1CO1 | 26.4 ± 0.3 |
| C1=C(C2CO2)CO1 | 56.2 ± 0.3 |
| C=[O+][CH-]C(=C)C=O | 64.7 ± 0.3 |

| isomer | energy |
|---|---|
| COC(OC)C(C)=N | 0.0 |
| CON[C@@]1(C)O[C@H]1C | 38.3 ± 0.6 |
| CO/C=C(/C)NOC | 41.5 ± 0.6 |

| isomer | energy |
|---|---|
| C=C(C)/C(C)=N/O | 0.0 |
| C[C@@]1(O)N2C[C@]21C | 3.4 ± 0.5 |
| CC1=[N+]([O-])CC1C | 14.5 ± 0.5 |
| CC1=C(C)N(O)C1 | 23.5 ± 0.5 |

| isomer | energy |
|---|---|
| C=C(C(C)=O)c1ccc(C)cc1 | 0.0 |
| C=C(CC=O)c1ccc(C)cc1 | 6.5 ± 0.5 |
| C=C(c1ccc(C)cc1)C1CO1 | 28.6 ± 0.5 |